Isomers, calculated energies in kJ/mol (gas phase, no zero-point energy; best shapes found; from a machine-learned potential, ±3 kJ/mol)

isomer,energy
Cc1cc2ccsc2n1C,0
C=C1[C@@H]2C(=C)N(C)C(=S)[C@H]12,169
C#CC1C=C(C)N(C)C1=S,173
C#CC1=CC(C)=[N+](C)C1[S-],259
C#CC1C=C([S-])[N+](C)=C1C,268

isomer,energy
O=C=C=C(F)C1=CC1,0
O=C=CC(F)=C1C=C1,3
C=CC1=C(F)C1=C=O,48